[R]CC(=O)Cl with methylamine (addition): calculated barriers against R (gas phase, no zero-point energy; relative to separate molecules; lowest routes found; ±0.6 kcal/mol)

R = amino: CN.NCC(=O)Cl → CNC(O)(Cl)CN

barrier, reaction energy (kcal/mol)
isopropenyl: 25.3, -8.0
ethynyl: 25.9, -9.3
aminomethyl: 27.7, -9.7
amino: 27.9, -10.0
isopropyl: 28.1, -5.0
carboxy: 28.4, -15.8
hydroxy: 28.6, -9.2
acetyl: 29.4, -12.2
silyl: 29.4, -5.6
phenoxy: 29.7, -12.0
acetamido: 29.7, -11.8
hydroxymethyl: 31.8, -7.5
dihydroxyboryl: 34.4, -10.3